Computed activation energies (electronic energies, gas phase; closed-shell steps only; ±0.6 kcal/mol)

# CCN/C(C)=C(\O)CC

| product | barrier (kcal/mol) | kind |
|---|---|---|
| CC/N=C(\C)C(O)CC | 60 |  |
| CC/[NH+]=C(/C)C([O-])CC | 65 | [1,2] hydrogen shift |